Calculated reaction energies (gas phase, no zero-point energy; products apart; ±0.6 kcal/mol)

Start: CCOC(F)(Cl)CN
- CCO/C(F)=C\N.Cl: ΔE = 25.1 kcal/mol  (loss of hydrogen chloride)
- CCO/C(Cl)=C/N.F: ΔE = 20.4 kcal/mol  (loss of hydrogen fluoride)
- CCO[C@@H](F)[C@H](N)Cl: ΔE = 0.8 kcal/mol
- CCCl.NCC(=O)F: ΔE = -1.9 kcal/mol
- CCNCC(O)(F)Cl: ΔE = -2.2 kcal/mol
- C=C.NCC(O)(F)Cl: ΔE = 18.2 kcal/mol  (loss of ethylene)
- Cl.NCC1(F)CCO1: ΔE = 19.3 kcal/mol  (loss of hydrogen chloride)
- CCO.N/C=C(/F)Cl: ΔE = 29.8 kcal/mol  (loss of ethanol)

Start: C[C@@H]1PC[SiH2][C@]1(N)O
- CC1PC[SiH2]C1=O.N: ΔE = 6.0 kcal/mol  (loss of ammonia)
- CC1PC[SiH2]C1=N.O: ΔE = 7.9 kcal/mol  (loss of water)
- CC1PC[SiH]=C1N.O: ΔE = 31.6 kcal/mol  (loss of water)
- C[C@@H]1PC[SiH-][C@]1([NH3+])O: ΔE = 43.0 kcal/mol  ([1,3] hydrogen shift)